[1,3] hydrogen shift: 15 computed examples (gas phase, no zero-point energy; closed-shell steps only)

reaction energy, barrier in kJ/mol
COC(=O)[C@H]1C=C[C@H](C(N)=O)C=C1>>COC(=O)C1=CCC(C(N)=O)C=C1  -23 ± 4  440 ± 9
CC1CCC(N)=CN1>>CC1CCC([NH3+])=[C-]N1  +261 ± 2  288 ± 2
C=C(O)C(C)(O)C(=C)S>>C=C(S)C(C)(O)C(C)=O  -43 ± 3  258 ± 3
C/N=C(/N)C=N>>CNC(=N)C=N  -20 ± 2  204 ± 2
Cl[C@H]1C=C[C@H](Br)C=C1>>ClC1=CCC(Br)C=C1  -4 ± 2  467 ± 9
C=C(C)C(=C)CCl>>C=C(C)/C(C)=C\Cl  +7 ± 2  317 ± 2
N=C1CC[SiH2]C1=O>>N=C1CC[SiH]=C1O  +62 ± 2  314 ± 2
C/C(N)=C(\N)C(C)C>>CC(C)C(=N)C(C)N  -13 ± 2  278 ± 2
BC(C)/C(Cl)=N/C(=C)ON>>B/C(C)=C(/Cl)NC(=C)ON  -12 ± 3  183 ± 3
CNCC(C)C(=O)ON>>CNC/C(C)=C(\O)ON  +94 ± 3  327 ± 3
OCC1(S)N=CPC=C1S>>OCC1(S)N=CPCC1=S  +1 ± 3  242 ± 3
CCC(C)(Cl)CC(N)=O>>CCC(C)(Cl)CC(=N)O  +52 ± 3  194 ± 3
CC(=O)N[C@H]1C=C[C@H](O)C=C1>>C/C(O)=N\[C@H]1C=C[C@H](O)C=C1  +61 ± 3  194 ± 3
PC1CCCC=C1S>>PC1CCCCC1=S  -13 ± 2  233 ± 2
O=CCCC([SiH3])S>>O/C=C/CC([SiH3])S  +34 ± 2  294 ± 2